Loss of methane: 12 computed examples (gas phase, no zero-point energy; products apart; closed-shell steps only; from a machine-learned potential)

reaction energy, barrier in kcal/mol
- C[C@@H](O)C[C@]1(F)CCO1 → C.O=CCC1(F)CCO1: 14.2 ± 0.6, 91.5 ± 0.6
- C[O+](C)[BH2-]O → C.COBO: -46.5 ± 0.3, 62.0 ± 0.4
- C[C@@H](O)OCC[C@](C)(F)Br → C.CC(F)(Br)CCOC=O: -0.3 ± 0.7, 87.9 ± 0.7
- C/N=C/C(C)(N)OC → C.C/N=C/C(=N)OC: 6.5 ± 0.6, 93.7 ± 2.1
- C#C[C@@H](CC)C[Si@@H](CC)OC → C.C#CC(CC)C[Si](=O)CC: 14.0 ± 0.8, 89.8 ± 0.8
- CCC(C)(C)NC=N → C.CC/C(C)=N/C=N: 19.6 ± 0.6, 100.9 ± 0.6
- C/C(=N\N(C)C)C(C)C → C.C=C(/N=N/C)C(C)C: 14.5 ± 0.6, 73.0 ± 0.6
- C=C(CCC(C)(O)F)NCO → C.C=C(CCC(=O)F)NCO: 3.8 ± 0.8, 90.5 ± 0.8
- CC(C)C(C)(S)Br → C.CC(C)C(=S)Br: 15.6 ± 0.5, 86.7 ± 2.1
- CC(C)(N)S → C.CC(N)=S: 3.0 ± 0.3, 75.1 ± 0.4
- CNC(C)(/C=C/O)NN → C.C/N=C(/C=C/O)NN: 9.8 ± 0.6, 84.3 ± 0.6
- C[C@@H](O)N1C[C@@H]1C=O → C.O=CC1CN1C=O: 7.5 ± 0.6, 87.6 ± 0.6